Calculated reaction energies (electronic energies, gas phase; relative to separate molecules; products in contact; closed-shell steps only)

Start: C=CO.Cc1ccc([SiH2]Cl)cc1
* CC1=CC=C([SiH2]Cl)CC1CC=O, reaction energy -0.1 ± 0.8 kcal/mol  (addition)
* C=C1C=CC([SiH2]Cl)=C[C@@H]1[C@H](C)O, reaction energy 7.1 ± 0.8 kcal/mol  (addition)
* C[C@@H]1C=CC([SiH2]Cl)=C[C@H]1CC=O, reaction energy 2.1 ± 0.8 kcal/mol  (addition)
* C=C1C=CC([SiH2]Cl)=CC1CCO, reaction energy 9.5 ± 0.8 kcal/mol  (addition)
* C=C(O)[C@]1(C)C=C[C@@H]([SiH2]Cl)C=C1, reaction energy 8.4 ± 0.9 kcal/mol  (addition)

---

Start: COC[O+](O)CC1CCC1
* C=O.C[OH+]OCC1CCC1, reaction energy -0.2 ± 0.4 kcal/mol  (loss of formaldehyde)

---

Start: C=CCC1=C(C=S)C1
* C1=C2C[C@]23C[C@@H](C3)S1, reaction energy -8.7 ± 0.6 kcal/mol
* C1=CC2CC2=CSC1, reaction energy -25.5 ± 0.6 kcal/mol
* C[C@@H]1C[C@@]12CC2=C=S, reaction energy -0.8 ± 0.6 kcal/mol
* C=C[C@@H]1[C@H]2C[C@@]12C=S, reaction energy -8.6 ± 0.6 kcal/mol
* C=C1CC12C/C2=C/S, reaction energy 13.1 ± 0.6 kcal/mol
* C[C@@H]1C[C@]12C=C2C=S, reaction energy 14.7 ± 0.6 kcal/mol
* C=C1CC2CC2=CS1, reaction energy -24.5 ± 0.6 kcal/mol
* S=C[C@@]12C[C@H]3C[C@]31C2, reaction energy 14.9 ± 0.6 kcal/mol